Isomers, calculated energies in kcal/mol (gas phase, electronic energies; best shapes found; ±0.6 kcal/mol)

| isomer | energy |
|---|---|
| N#CC(=[BH-]C#[NH+])C#N | 0.0 |
| N#CC#CNC1=NB1 | 29.6 |
| N#CC#C/N=C1\BN1 | 31.6 |
| N#CC#C[N+]#C[BH-]=N | 50.1 |
| N#CC=C=NC1=BN1 | 83.5 |